Computed barriers and reaction energies (electronic energies, gas phase; products apart; machine-learned potential)

reactant: CC(=O)C/[CH:1]=[O+]/[B-:2](F)(F)[F:3]
product: CC(=O)C[CH:1](O[B:2](F)F)[F:3]
bonds: broken B2–F3; formed C1–F3
barrier: 26.9 ± 0.7 kcal/mol
reaction energy: 1.8 ± 0.7 kcal/mol

reactant: CC([CH2:2]/[CH:1]=[O+]/[B-](F)(F)F)=[O:3]
product: CC(=[CH2:2])/[O+:3]=[CH:1]/O[B-](F)(F)F
bonds: broken C1–C2; formed C1–O3
barrier: 43.7 ± 0.7 kcal/mol
reaction energy: 5.0 ± 0.7 kcal/mol

reactant: CC([CH2:1]/C=[O+]/[B-](F)(F)F)=[O:2]
product: CC(/[CH:1]=C\O[B-](F)(F)F)=[OH+:2]
bonds: broken C1–H3; formed O2–H3
barrier: 49.0 ± 0.7 kcal/mol
reaction energy: -8.9 ± 0.7 kcal/mol

reactant: CC([CH2:1]/C=[O+]/[B-](F)(F)F)=[O:2]
product: CC(/[CH:1]=C/O[B-](F)(F)F)=[OH+:2]
bonds: broken C1–H3; formed O2–H3
barrier: 51.2 ± 0.7 kcal/mol
reaction energy: -1.4 ± 0.7 kcal/mol

reactant: F[B-](F)(F)/[O+:2]=[CH:1]/CC([CH3:3])=[O:4]
product: F[B-](F)(F)[OH+:2][CH:1]1CC(=[CH2:3])[O:4]1
bonds: broken C3–H5; formed C1–O4, O2–H5
barrier: 64.7 ± 0.7 kcal/mol
reaction energy: 23.6 ± 0.7 kcal/mol

reactant: C=C(SC)SC1=C(C)[CH2:1][CH:2]1C
product: C=C(SC)S/C(C(C)=[CH2:1])=[CH:2]\C
bonds: broken C1–C2
barrier: 36.3 ± 0.8 kcal/mol
reaction energy: -4.0 ± 0.8 kcal/mol

reactant: C=C(SC)SC1=C(C)[CH2:1][CH:2]1C
product: C=C(SC)S/C(C(C)=[CH2:1])=[CH:2]/C
bonds: broken C1–C2
barrier: 42.7 ± 0.8 kcal/mol
reaction energy: -3.6 ± 0.8 kcal/mol

reactant: C=[C:1](SC)[S:2]C1=C([CH3:3])CC1C
product: C=[CH:1]SC.CC1CC(=[CH2:3])C1=[S:2]
bonds: broken C1–S2, C3–H4; formed C1–H4
barrier: 60.4 ± 0.8 kcal/mol
reaction energy: 20.7 ± 0.8 kcal/mol

reactant: CS[C:2](=[CH2:1])[S:3]C1=C(C)CC1C
product: CC1=C([SH:3])C(C)C1.CS[C:2]#[CH:1]
bonds: broken C1–H4, C2–S3; formed S3–H4
barrier: 75.4 ± 2.1 kcal/mol
reaction energy: 41.1 ± 0.8 kcal/mol